Partners for O=C/C=C\C=O: lowest calculated barriers found (electronic energies, gas phase; relative to separate molecules; ±0.5 kcal/mol)

- ozone → O=C[C@H]1OOO[C@H]1C=O (barrier 6 kcal/mol, reaction energy -48 kcal/mol)
- cyclopentadiene → O=C[C@H]1[C@@H](C=O)[C@@H]2C=C[C@H]1C2 (barrier 10 kcal/mol, reaction energy -27 kcal/mol)
- 2-methoxybutadiene → C=C(OC)[C@H]1C[C@@H](C=O)C=CO1 (barrier 22 kcal/mol, reaction energy -28 kcal/mol)
- aniline → N[C@]12C=CC=C[C@H]1[C@@H](C=O)C=CO2 (barrier 26 kcal/mol, reaction energy 4 kcal/mol)
- ethanol → CCOC(O)/C=C\C=O (barrier 33 kcal/mol, reaction energy -12 kcal/mol)
- methanethiol → CSC(C=O)CC=O (barrier 35 kcal/mol, reaction energy -24 kcal/mol)